Calculated relative energies of isomers, kJ/mol (electronic energies, gas phase; best shapes found; machine-learned potential, ±3 kJ/mol)

C=C/N=C(C)\C=C\F < C=C/N=C(/C)C(=C)F < C#C/N=C(/C)CCF < C=C=N[C@@]1(C)C[C@@H]1F
0, 3, 62, 72

O=NOC(NC(F)F)C(=O)O < O=C(O)C(NC(F)F)[N+](=O)[O-] < O=C(O)/C(NC(F)F)=[N+](/[O-])O < O=C(O)O/[N+]([O-])=C/NC(F)F
0, 10, 38, 59